Computed reactions, easiest found (gas phase, electronic energies; products apart; closed-shell steps only)

Start: CC(=O)NC(C#N)C[Si](C)(C)C

| product | barrier (kJ/mol) | reaction energy (kJ/mol) | kind |
|---|---|---|---|
| CC(=O)N1C(=N)C1C[Si](C)(C)C | 360 ± 4 | 158 ± 4 |  |
| C.C[Si](C)(C)CC(C#N)N=C=O | 361 ± 4 | 78 ± 4 | loss of methane |
| CC(=O)NC1C[Si](C)(C)CC1=N | 409 ± 4 | -13 ± 4 |  |
| CC(=O)/N=C/C#N.C[Si](C)(C)C | 415 ± 4 | 138 ± 4 |  |
| CC(=O)/N=C\C#N.C[Si](C)(C)C | 426 ± 4 | 141 ± 4 |  |
| CC1(O)N=C=C(C[Si](C)(C)C)N1 | 428 ± 9 | 274 ± 4 |  |